Easiest calculated reactions found for C=CC#N, by partner (gas phase, electronic energies; relative to separate molecules; machine-learned potential, ±0.5 kcal/mol)

| partner | products | barrier (kcal/mol) | reaction energy (kcal/mol) |
|---|---|---|---|
| methylenetrimethylphosphorane | C=CC1=NP(C)(C)(C)C1 | 13.2 | -11.3 |
| phosphaethene | C1=CCPCN=1 | 19.2 | 4.7 |
| isoprene | CC1=CCC(C#N)CC1 | 19.7 | -45.2 |
| hydrogen bromide | C=CC(=N)Br | 30.2 | -6.7 |
| methyl vinyl ether | COC1CCC=C=N1 | 30.5 | 13.1 |
| silane | CC=C=N[SiH3] | 47.2 | -20.0 |